[1,3] shift of a group, calculated (gas phase, no zero-point energy; closed-shell steps only; from a machine-learned potential)

barrier in kcal/mol
- O[C@@]12C=C[C@@H](C1)C2 → OC1=C[C@H]2C[C@H]2C1: 33.1 ± 0.3
- CO/C(C)=C\C(Cl)Br → COC(C)(Br)/C=C/Cl: 25.2 ± 0.6
- CCS/C(Br)=C/O → CCC(O)C(=S)Br: 64.7 ± 2.1
- S=CN1CN1 → C1=NCNS1: 31.1 ± 2.0
- CN1CC(=O)CNC1=O → COC1=NCC(=O)CN1: 76.4 ± 0.6
- Cl[C@]12N=C[C@H]1N2 → ClC1=N[C@H]2N[C@@H]12: 25.3 ± 0.4
- CC1C2=C(F)ON1CCO2 → C[C@H]1N2CCO[C@]12C(=O)F: 10.4 ± 2.1
- CC=C=COC=O → CC=C(C=O)C=O: 48.4 ± 0.3
- CNC(C)N(O)C=C=N → CNC(C)/N=C/C(=N)O: 34.7 ± 0.6
- COC1=C=NSOC1=S → Cc1nsoc(=S)c1=O: 39.6 ± 0.7
- C=C=C(C)SC(=O)CCF → C=C=C(C)OC(=S)CCF: 54.7 ± 0.7
- FC1=C=C2ON2CC1 → O=C1C2=C(F)CCN12: 3.2 ± 2.2
- C/C=C1\SCC[SiH2]S1 → CC1[SiH2]CCSC1=S: 43.9 ± 0.6
- C=C1CCNCC1F → FCC1=CCNCC1: 70.2 ± 0.6
- NC1=N[C]SC1 → [C-]#[N+]C1(N)CS1: 22.5 ± 0.4